O=C=CCl with 4 partners: lowest computed barriers found (gas phase, electronic energies; relative to separate molecules)

| partner | products | barrier (kcal/mol) | reaction energy (kcal/mol) |
|---|---|---|---|
| hydrogen fluoride | O=C(F)CCl | 29.1 ± 0.3 | -35.0 ± 0.4 |
| imidazole | Cl/C=C1/O[C@@H]2N=C[C@H]1N2 | 16.1 ± 0.6 | +3.3 ± 0.6 |
| methyl vinyl ether | CO[C@@H]1CC(=O)[C@H]1Cl | 10.2 ± 0.6 | -31.5 ± 0.6 |
| pyridine | Cl/C=C1\O[C@@H]2C=C[C@H]1C=N2 | 27.9 ± 0.7 | +4.2 ± 0.8 |